Computed reactions and their energies (gas phase, electronic energies; closed-shell steps only; machine-learned potential, ±0.7 kcal/mol)

CC1=N[CH:3]([CH2:4]C)[O:2]/C1=[CH:1]\C → C/C(=N/[CH:3]=[CH:4]/C)C([CH2:1]C)=[O:2] (rearrangement): broken O2-C3, C4-H5; formed C1-H5; ΔE = 15.1 kcal/mol